Calculated start, saddle point and product (electronic energies, gas phase; ±0.6 kcal/mol)

CC(O)=C=C(C)ON → CC#CC(C)=O.NO

Reactant (Å):
C 0.51 2.69 0.74
C 0.82 1.60 -0.24
O 1.70 2.03 -1.19
C 0.33 0.38 -0.20
C -0.17 -0.83 -0.24
C -1.44 -1.22 -0.93
O 0.58 -1.85 0.34
N -0.27 -2.85 0.93
H -0.20 2.34 1.48
H 0.09 3.54 0.21
H 1.42 3.01 1.23
H 1.88 1.30 -1.79
H -1.26 -2.04 -1.62
H -2.19 -1.55 -0.21
H -1.82 -0.36 -1.48
H 0.14 -3.71 0.61
H -0.05 -2.78 1.92

Transition state (Å), 39.1 kcal/mol above it:
C 0.43 2.66 0.89
C 0.47 1.40 0.10
O 1.61 0.89 -0.15
C -0.74 0.81 -0.37
C -0.77 -0.46 -0.67
C -1.72 -1.48 -1.13
O 0.70 -1.27 -0.55
N 0.76 -2.06 0.65
H -0.40 2.62 1.58
H 0.24 3.48 0.21
H 1.37 2.83 1.41
H 1.31 -0.28 -0.44
H -1.39 -1.91 -2.08
H -1.77 -2.29 -0.40
H -2.70 -1.04 -1.25
H 1.48 -2.75 0.43
H 1.16 -1.45 1.36

Product (Å), at 0.8 kcal/mol:
C 0.66 2.66 0.77
C 0.83 1.27 0.26
O 1.93 0.74 0.13
C -0.37 0.54 -0.09
C -1.34 -0.11 -0.40
C -2.46 -0.94 -0.81
O 1.69 -1.94 -1.01
N 1.18 -2.54 0.18
H 0.02 2.65 1.65
H 0.17 3.27 0.01
H 1.63 3.09 1.02
H 1.93 -1.03 -0.77
H -2.27 -1.36 -1.79
H -2.59 -1.77 -0.11
H -3.39 -0.37 -0.84
H 1.95 -2.55 0.84
H 0.49 -1.90 0.55

Changing bonds at start, saddle and product (Å; atoms numbered as listed): O3–H12 0.96, 1.24, 1.99; C5–O7 1.39, 1.68, 3.59; O7–H12 4.01, 1.17, 0.97